Isomers, calculated energies in kJ/mol (gas phase, no zero-point energy; best shapes found)

| isomer | energy |
|---|---|
| NN1C=NCCC12CNO2 | 0 |
| N=[N+]1C=NCC[C-]1CNO | 61 ± 3 |
| N[N+]1=C(CN[O-])CCN=C1 | 135 ± 9 |

| isomer | energy |
|---|---|
| C=C=C1CC(C=O)C(C)=N1 | 0 |
| C#C[C@]12C[C@H](CO1)C(C)=N2 | 54 ± 3 |
| C#C[C@]12C[C@H](CO1)C(=C)N2 | 63 ± 3 |

| isomer | energy |
|---|---|
| CC(C)(Br)C(O)C=N | 0 |
| CC(C)(O)C(Br)C=N | 7 ± 2 |
| C[C@H](CBr)[C@H](O)C=N | 20 ± 2 |
| CC(C)(Br)/C(O)=C\N | 29 ± 2 |
| CC(C)(Br)[C@H]1O[C@@H]1N | 59 ± 2 |

| isomer | energy |
|---|---|
| CPC(O)C=N | 0 |
| CP/C(O)=C\N | 10 ± 2 |
| CP1[C@@H](N)[C@H]1O | 29 ± 2 |
| CP[C@H]1O[C@H]1N | 57 ± 2 |

| isomer | energy |
|---|---|
| CN=C=CN(NC)C(C)=O | 0 |
| C#CN(C)N(NC)C(C)=O | 132 ± 3 |
| C#CN(C)O/C(C)=N/NC | 273 ± 3 |

| isomer | energy |
|---|---|
| COCc1ccoc1 | 0 |
| COCC=C=CC=O | 113 ± 1 |
| C#C/C(=C\O)COC | 138 ± 1 |
| C#CC(C=O)COC | 138 ± 1 |
| COCC1=C=COC1 | 271 ± 1 |